Lowest calculated barriers found (gas phase, no zero-point energy; relative to the pair in contact; products in contact; closed-shell steps only; machine-learned potential)

reactant: C=[N+]([O-])[O-].N#CCCCO
product: C[N+](=O)[O-].N#CCCC[O-]
barrier: 19.6 ± 0.7 kcal/mol
reaction energy: 13.3 ± 0.7 kcal/mol

reactant: C=[N+]([O-])[O-].N#CCCCO
product: C=N[O-].[O-][N+]#CCCCO
barrier: 95.3 ± 0.7 kcal/mol
reaction energy: 47.2 ± 0.7 kcal/mol

---

reactant: C=[N+]([O-])[O-].C[Si](C)(C)C1=CCC1
product: C#CC[CH2-].C=[N+]([O-])O[Si](C)(C)C
barrier: 101.2 ± 2.2 kcal/mol
reaction energy: 91.0 ± 2.2 kcal/mol

---

reactant: C=[N+]([O-])[O-].CC(=O)c1ccc(N)cc1
product: C=C([O-])c1ccc(N)cc1.C[N+](=O)[O-]
barrier: 24.7 ± 1.0 kcal/mol
reaction energy: 8.7 ± 1.0 kcal/mol

reactant: C=[N+]([O-])[O-].CC(=O)c1ccc(N)cc1
product: CC([O-])=C1C=CC(N)(C[N+](=O)[O-])C=C1
barrier: 24.9 ± 1.0 kcal/mol
reaction energy: 7.9 ± 1.0 kcal/mol